[R]CF with phosphine: computed barriers for 6 substituents R (gas phase, electronic energies; relative to separate molecules; closed-shell steps only; lowest routes found; machine-learned potential)

R = 2-oxopropyl: CC(=O)CCF.P → CC(=O)CCP.F

barrier, kJ/mol
CC#CCF.P → CC#CCP.F: 283 ± 9
FCc1ccc(C(F)(F)F)cc1.P → F.FC(F)(F)c1ccc(CP)cc1: 285 ± 9
FC[SiH3].P → F.[SiH3]CP: 300 ± 8
CF.P → CP.F: 318 ± 1
OB(O)CF.P → F.OB(O)CP: 324 ± 9
CC(=O)CCF.P → CC(=O)CCP.F: 325 ± 9